[R]COCOC with bromide (substitution at carbon): calculated barriers against R (gas phase, no zero-point energy; relative to the pair in contact; products in contact; closed-shell steps only; lowest routes found; machine-learned potential, ±3 kJ/mol)

R = isopropenyl: C=C(C)COCOC.[Br-] → C=C(C)CBr.COC[O-]

| R | barrier (kJ/mol) | reaction energy (kJ/mol) |
|---|---|---|
| H | 166 | +153 |
| hydroxymethyl | 189 | +164 |
| isopropenyl | 192 | +169 |
| isopropyl | 222 | +169 |
| fluoro | 229 | +205 |
| trifluoromethoxy | 245 | +209 |